Calculated relative energies of isomers, kcal/mol (electronic energies, gas phase; best shapes found; ±0.8 kcal/mol)

CC(=O)CCC(=O)OC(C)CCCl  0.0
C/C(O)=C/CC(=O)OC(C)CCCl  9.0
CC(=O)CC[C@@H]1OC[C@@H](CCCl)O1  21.8
C[C@@H](CCCl)OC1=CC[C@](C)(O)O1  22.8

N=C1CC(CCF)C1=O  0.0
N=C(C=O)C/C=C\CF  2.2
N[C@@]1(C=O)C[C@@H]1/C=C/F  10.0
NC(=C=O)C/C=C\CF  14.0
C=CC(CF)OC#CN  50.9

CC(=O)CC(=O)OC(C)CNC(C)=O  0.0
CC(=O)NCC(C)OC(=O)CCC=O  5.6
CC(=O)NC[C@@H](C)OC(=O)C[C@@H]1CO1  26.6

C#CC#C[C@@H](C)[C@@H](N=C)OC  0.0
C#CC=C=C(C)C(N=C)OC  3.0
C#CC#C[C@@]1(C)[C@H](OC)N1C  12.4
C=C=C=C1C[C@@]12[C@H](OC)N2C  36.4